Loss of hydrogen chloride, calculated barrier (gas phase, no zero-point energy; closed-shell steps only; machine-learned potential, ±2 kJ/mol)

(barrier; kJ/mol)
CC/C(C)=C(\O)C(C)(N)Cl → C=C(N)/C(O)=C(\C)CC.Cl: 77
C[C@](N)(Cl)[C@H](CF)NN → C/C(N)=C(\CF)NN.Cl: 96
C=C(Cl)COC(=C)C → C#CCOC(=C)C.Cl: 317
CS[C@H](C)[C@](F)(Cl)CN → CSC(C)/C(F)=C/N.Cl: 232
N[C@H]([C@H]1C[C@@H]1O)C(Cl)(Cl)Cl → Cl.NC(=C(Cl)Cl)[C@H]1C[C@@H]1O: 244
C[C@H](Cl)C[C@H](N)F → C=CCC(N)F.Cl: 266
C[C@H]1/C(=N\[SiH3])CC[C@]1(C)Cl → CC1=C(C)/C(=N\[SiH3])CC1.Cl: 199
NCC(N)CCl → C=C(N)CN.Cl: 248
O=C(Cl)C1NN1 → Cl.O=C=C1NN1: 256
C[C@H](Cl)C[C@H](N)F → C/C=C\C(N)F.Cl: 251
CC1=C[C@H](O)C[C@H]1Cl → CC1=CC(O)C=C1.Cl: 215
CSC[C@H](C)[C@@H](C)Cl → C=CC(C)CSC.Cl: 245
[C-]#[N+]/C=N/C(C)(Cl)Br → Cl.[C-]#[N+]/C=N/C(=C)Br: 172
CC(C)(Cl)C(O)CCO → CC(C)=C(O)CCO.Cl: 227
CCC1=C(Cl)NCO1 → CCc1cnco1.Cl: 302